Calculated relative energies of isomers, kcal/mol (electronic energies, gas phase; best shapes found; from a machine-learned potential, ±0.6 kcal/mol)

C/C=C(C)\C=C(/C)Cl < C=C/C(C)=C\C(C)Cl < C=C(Cl)/C=C(/C)CC < C/C(Cl)=C\C1(C)CC1 < C/C=C(/C)[C@H]1C[C@@H]1Cl < C[C@H](Cl)/C=C1\C[C@H]1C
0.0, 0.8, 3.2, 9.8, 12.4, 19.8